Calculated reactions, lowest barriers found (gas phase, electronic energies; reactants and products apart)

Start: C/N=C(/Br)SC.CC([SiH3])CS
* CN[C@](Br)(SC)SC[C@H](C)[SiH3], barrier 30.0 ± 0.8 kcal/mol   energy change -18.7 ± 0.8 kcal/mol  (addition)
* CS[C@H](Br)N(C)[SiH2][C@@H](C)CS, barrier 47.8 ± 0.8 kcal/mol   energy change -39.1 ± 0.8 kcal/mol  (addition)

* * *

Start: CB1CN(C/N=C\Br)S1
* C=NC/N=C\Br.CB=S, barrier 40.8 ± 2.1 kcal/mol   energy change -3.0 ± 0.6 kcal/mol  (retro-[2+2] cycloaddition)

* * *

Start: C[C@]1([C@H](S)SS)CCCO1
* CC1(C=S=S)CCCO1.S, barrier 40.4 ± 0.7 kcal/mol   energy change 25.2 ± 0.7 kcal/mol  (loss of hydrogen sulfide)
* CC1(C(S)[SH]=S)CCCO1, barrier 43.6 ± 0.7 kcal/mol   energy change 17.8 ± 0.7 kcal/mol  ([1,2] hydrogen shift)
* CC1(C=S)CCCO1.SS, barrier 50.2 ± 0.7 kcal/mol   energy change 24.1 ± 0.7 kcal/mol
* C/C(CCCO)=C(\S)SS, barrier 59.4 ± 0.7 kcal/mol   energy change 9.8 ± 0.7 kcal/mol
* C=C(CCCO)C(S)SS, barrier 66.1 ± 0.7 kcal/mol   energy change 12.8 ± 0.7 kcal/mol
* CC1(C(=S)S)CCCO1.S, barrier 69.2 ± 0.7 kcal/mol   energy change 12.8 ± 0.7 kcal/mol  (loss of hydrogen sulfide)
* CC1CCCO1.S=CSS, barrier 75.0 ± 0.8 kcal/mol   energy change 20.6 ± 0.7 kcal/mol
* C=CC[C@@](C)(O)[C@H](S)SS, barrier 85.4 ± 0.7 kcal/mol   energy change 10.2 ± 0.7 kcal/mol

* * *

Start: NC(O)OC1(C(=O)S)C=C1
* NC(O)OC1(C(O)=S)C=C1, barrier 32.4 ± 0.7 kcal/mol   energy change 3.1 ± 0.7 kcal/mol  ([1,3] hydrogen shift)
* NC=O.O=C(S)C1(O)C=C1, barrier 35.8 ± 0.7 kcal/mol   energy change -2.3 ± 0.7 kcal/mol
* O=C1NC(O)OC12C=C2.S, barrier 36.1 ± 0.7 kcal/mol   energy change -1.6 ± 0.7 kcal/mol  (loss of hydrogen sulfide)
* NC(=O)O.O=C(S)C1=CC1, barrier 41.0 ± 0.7 kcal/mol   energy change -13.5 ± 0.7 kcal/mol
* NC=O.O=C(S)C1=CC1O, barrier 44.9 ± 0.7 kcal/mol   energy change 4.1 ± 0.7 kcal/mol
* N[C@H]1O[C@H]2C[C@@]2(C(=O)S)O1, barrier 51.8 ± 0.7 kcal/mol   energy change -26.6 ± 0.7 kcal/mol
* N=COC1(C(=O)S)C=C1.O, barrier 53.5 ± 0.7 kcal/mol   energy change 12.2 ± 0.7 kcal/mol  (loss of water)

* * *

Start: CCC(S)C1(CN)CC1
* CC[C@H]1S[C@]1(CC)CN, barrier 52.2 ± 0.6 kcal/mol   energy change -13.7 ± 0.6 kcal/mol
* CC/C(S)=C(\CC)CN, barrier 73.6 ± 2.1 kcal/mol   energy change -8.6 ± 0.6 kcal/mol
* CC.NCC1(C=S)CC1, barrier 77.0 ± 0.6 kcal/mol   energy change 17.4 ± 0.6 kcal/mol  (loss of ethane)
* C=N.CCC(S)C1CC1, barrier 104.2 ± 0.6 kcal/mol   energy change 23.1 ± 0.6 kcal/mol

* * *

Start: C=CC1=C(C)ONCS1
* C=CC(=S)C(C)=O.C=N, barrier 20.7 ± 0.6 kcal/mol   energy change -10.3 ± 0.6 kcal/mol  (retro-[4+2] cycloaddition)
* CC12CC=C1SCNO2, barrier 42.9 ± 0.6 kcal/mol   energy change 13.0 ± 0.6 kcal/mol  (ring closure (ring of 4))
* C=C1ONCS/C1=C/C, barrier 43.0 ± 0.6 kcal/mol   energy change 6.0 ± 0.6 kcal/mol  ([1,5] hydrogen shift)
* C=C/C(S)=C(\C)ON=C, barrier 51.6 ± 0.6 kcal/mol   energy change 9.8 ± 0.6 kcal/mol
* C=CC(=S)C(C)ON=C, barrier 58.8 ± 0.7 kcal/mol   energy change 8.7 ± 0.6 kcal/mol

* * *

Start: C#C[C@H]1O[C@H]1O.CN1OC1(F)S
* C#C/C=N\C.O=C(F)S.O=CO, barrier 31.7 ± 0.8 kcal/mol   energy change -77.1 ± 0.8 kcal/mol  (loss of formic acid)

* * *

Start: N/C=C(/N)C(=O)C(N)=O
* N=C/C(N)=C(\O)C(N)=O, barrier 7.1 ± 0.6 kcal/mol   energy change 1.6 ± 0.6 kcal/mol  ([1,5] hydrogen shift)
* N=CC(=N)/C(O)=C(/N)O, barrier 30.7 ± 2.1 kcal/mol   energy change 22.2 ± 0.6 kcal/mol
* N=C(O)C(=O)/C(N)=C\N, barrier 51.1 ± 0.6 kcal/mol   energy change 17.2 ± 0.6 kcal/mol  ([1,3] hydrogen shift)
* N=C[C@]1(N)C(=O)[C@]1(N)O, barrier 62.2 ± 0.7 kcal/mol   energy change 59.7 ± 0.7 kcal/mol